Computed reactions, easiest found (gas phase, no zero-point energy; reactants and products apart)

CCC1(CC(C)=C=O)NCO1

| product | barrier (kcal/mol) | reaction energy (kcal/mol) | kind |
|---|---|---|---|
| C=O.CCC(=N)CC(C)=C=O | 37.7 ± 0.8 | +4.8 ± 0.8 | retro-[2+2] cycloaddition |
| C=N.CCC(=O)CC(C)=C=O | 42.4 ± 0.8 | +0.4 ± 0.8 | retro-[2+2] cycloaddition |
| C[C@]1(C=O)CC[C@]2(C1)NCO2 | 64.3 ± 0.8 | -15.9 ± 0.8 |  |
| CC/C(=C/C(C)=C=O)OCN | 71.5 ± 0.8 | -8.0 ± 0.8 |  |

---

BSCC=S.CSCCN=S

| product | barrier (kcal/mol) | reaction energy (kcal/mol) | kind |
|---|---|---|---|
| CSCCN(S)BSCC=S | 7.2 ± 2.1 | -67.8 ± 2.1 | addition |